Calculated relative energies of isomers, eV (gas phase, electronic energies; best shapes found; ±0.03 eV)

isomer,energy
C=C1C[C@H](N)O[C@]1(N)CC,0.00
CC[C@@]1(N)O[C@@H](N)[C@@H]2C[C@@H]21,0.24
C=C(CC(N)O)C(=N)CC,0.25
CC[C@]12N[C@@]1(C)C[C@H](N)O2,0.34
C=C(C)C(N)(CC)OC=N,0.44
C=C(CC=N)C(N)(O)CC,0.46

isomer,energy
C=C=CC(=C=S)N=C,0.00
C#C/C=C1\S\C1=N/C,0.07
C#CCC(=C=S)N=C,0.12
C#CC1C(=S)/C1=N/C,1.13

isomer,energy
C=C1C(=N)SC=C1C[SiH2]Cl,0.00
C/C(C#N)=C(/C=S)C[SiH2]Cl,0.18
N=C=C1C[SiH](Cl)C/C1=C/S,0.51
C=C(C#N)/C(=C\S)C[SiH2]Cl,0.52
N=C=C1CSC=C1C[SiH2]Cl,0.71
C=C(C#N)C(C=S)C[SiH2]Cl,0.72

isomer,energy
CN1CCSC1,0.00
C=CN(C)CS,0.55
C/C=[N+](/C)C[S-],1.31
C/C=[N+](\C)C[S-],1.39
C=C[NH+](C)C[S-],1.72
C[CH-]/[N+](C)=C\S,1.85

isomer,energy
O=C1C=COPC1,0.00
O=CC1PCC1=O,0.80
O=C=CC(=O)CP,0.85
O=CC1PC=C1O,1.22
O=C=CP/C=C\O,1.25
C=PC(C=O)C=O,1.32
O=C[C@H]1P2C[C@@]12O,1.59

isomer,energy
CN(/C=C/CF)CC#N,0.00
C=C=NC(/C=N\C)CF,1.11
FC/C=C/N1C[C]NC1,1.56

isomer,energy
C/C=C1/C(=O)CCC1N,0.00
CC[C@]12N[C@H]1CCC2=O,0.38
C=CC1=C(O)CCC1N,0.42
C/C=C/C(=O)CCC=N,0.50
C/C=C(\C=N)C(=O)CC,0.54
C=CC1=C([O-])CCC1[NH3+],1.50
CC=C=C(O)CCC=N,1.60

isomer,energy
O[C@]1([C@H](F)S)CCCO1,0.00
O=C(CCCO)C(F)S,0.33
OCCC/C(O)=C(/F)S,0.80
OCC/C=C(\O)C(F)S,0.83

isomer,energy
CN1COCC1CCCO,0.00
COCN(C)/C=C/CCO,0.49
COCN(C)CC1CCO1,1.20

isomer,energy
C[C@H]1C(=S)O[C@H](N)P1O,0.00
NC1OC(=S)CCP1O,0.10
N[C@H]1O[C@]2(S)C[C@@H]2P1O,0.95
N=CO[C@]1(S)C[C@@H]1PO,1.40
N[C@@H](O)P(O)[C@H]1CC1=S,1.62
NC(OC1(S)CC1)P=O,1.78
N[C@@H](O)P(O)[C@H]1C=C1S,2.43